Easiest calculated reactions found for O=C(F)CC(F)F, by partner (electronic energies, gas phase; relative to separate molecules; products apart, ions in contact; ±0.6 kcal/mol)

hydrogen fluoride: OC(F)(F)CC(F)F, barrier 39 kcal/mol, ΔE -6 kcal/mol
hydroxylamine: F.O=C(CC(F)F)NO, barrier 25 kcal/mol, ΔE -9 kcal/mol
hydrazine: NNC(O)(F)CC(F)F, barrier 26 kcal/mol, ΔE -11 kcal/mol
methanethiol: CSC(=O)CC(F)F.F, barrier 33 kcal/mol, ΔE -6 kcal/mol
ethanol: CCOC(=O)CC(F)F.F, barrier 34 kcal/mol, ΔE -12 kcal/mol
trimethylamine: C[NH+](C)C.[O-]/C(F)=C\C(F)F, barrier 11 kcal/mol, ΔE +11 kcal/mol